Easiest reactions found, calculated (electronic energies, gas phase; relative to separate molecules; machine-learned potential)

reactant: S=C=C=C=C1CNCC1S
product: S=C=C=C[C@]12CNC[C@H]1S2
barrier: 36 ± 2 kcal/mol
reaction energy: -9 ± 1 kcal/mol

reactant: S=C=C=C=C1CNCC1S
product: [S+]#CC#C[C@H]1CNC[C@@H]1[S-]
barrier: 41 ± 2 kcal/mol
reaction energy: 35 ± 2 kcal/mol

reactant: S=C=C=C=C1CNCC1S
product: CNCC(=C=C=C=S)C=S
barrier: 78 ± 1 kcal/mol
reaction energy: 11 ± 1 kcal/mol

---

reactant: ClC1CC=CN1.N#CC(=O)CP
product: N#C[C@](O)(CP)[C@@H]1C=N[C@@H](Cl)C1
barrier: 31 ± 1 kcal/mol
reaction energy: -16 ± 1 kcal/mol

reactant: ClC1CC=CN1.N#CC(=O)CP
product: N=C(C(=O)CP)[C@H]1C=N[C@@H](Cl)C1
barrier: 38 ± 1 kcal/mol
reaction energy: -15 ± 1 kcal/mol

reactant: ClC1CC=CN1.N#CC(=O)CP
product: N#C[C@H](CP)O[C@@H]1C=C[C@@H](Cl)N1
barrier: 40 ± 1 kcal/mol
reaction energy: -8 ± 1 kcal/mol

reactant: ClC1CC=CN1.N#CC(=O)CP
product: O=C(/C=N/[C@H]1C=C[C@H](Cl)N1)CP
barrier: 42 ± 1 kcal/mol
reaction energy: -8 ± 1 kcal/mol

reactant: ClC1CC=CN1.N#CC(=O)CP
product: O=C(/C=N/[C@H]1C=N[C@@H](Cl)C1)CP
barrier: 46 ± 1 kcal/mol
reaction energy: -7 ± 1 kcal/mol

reactant: ClC1CC=CN1.N#CC(=O)CP
product: PCC1=C=N[C@H]2N[C@H](Cl)C[C@H]2O1
barrier: 52 ± 1 kcal/mol
reaction energy: 32 ± 1 kcal/mol

---

reactant: C=C=NC/C(BC)=C\O
product: C=C(BC)C(O)CC#N
barrier: 27 ± 1 kcal/mol
reaction energy: -18 ± 1 kcal/mol

reactant: C=C=NC/C(BC)=C\O
product: C=C1NCC1(BC)C=O
barrier: 42 ± 1 kcal/mol
reaction energy: 1 ± 1 kcal/mol